Calculated reaction energies (electronic energies, gas phase; products apart; from a machine-learned potential, ±2 kJ/mol)

C=CC[C:1](CF)([NH2:2])[OH:3]>>C=CC[C:1](CF)=[O:3].[NH3:2]
broken C1–N2, O3–H4; formed N2–H4
ΔE = 53 kJ/mol

C=CC[C:1](CF)([NH2:2])[OH:3]>>C=CC[C:1](CF)=[NH:2].[OH2:3]
broken C1–O3, N2–H4; formed O3–H4
ΔE = 63 kJ/mol

O[C:3](CF)([CH2:2]C=[CH2:1])[NH2:4]>>C([CH3:1])=[CH2:2].O[C:3](CF)=[NH:4]
broken C2–C3, N4–H5; formed C1–H5
ΔE = 52 kJ/mol

C=C[CH2:1][C:2](N)(CF)[OH:3]>>C=C/[CH:1]=[C:2](\N)CF.[OH2:3]
broken C1–H4, C2–O3; formed O3–H4
ΔE = 61 kJ/mol

C=CC[C:1](N)([OH:2])[CH2:3]F>>C=CC/[C:1](N)=[CH:3]\F.[OH2:2]
broken C1–O2, C3–H4; formed O2–H4
ΔE = 83 kJ/mol

NC(CF)(C[CH:2]=[CH2:1])[OH:3]>>N[C@@]1(CF)C[C@@H:2]([CH3:1])[O:3]1
broken O3–H4; formed C1–H4, C2–O3
ΔE = 22 kJ/mol